Isomers by computed energy, eV (gas phase, no zero-point energy; best shapes found)

isomer,energy
O=C(S)[C@@]12C=CCC[C@@H]1C2,0.00
C=C/C=C1\CCCOC1=S,0.47 ± 0.03
C=C/C=C(/C=C\C)C(=O)S,0.62 ± 0.03
C=C/C=C(\CC=C)C(=O)S,0.64 ± 0.03

---

isomer,energy
N#CC#[N+]/C([S-])=C\N,0.00
N/N=C1\C#[N+]C([S-])=C1,1.28 ± 0.09
NN=C=C=[N+]=C=C[S-],2.02 ± 0.09
NN=C=C=NC1=CS1,2.42 ± 0.09

---

isomer,energy
O=C(OC(F)(F)F)C1=COCC=C1,0.00
C/C=C\C(=C=O)C(=O)OC(F)(F)F,0.13 ± 0.04
C=C/C=C(\C=O)C(=O)OC(F)(F)F,0.26 ± 0.04
O=C(OC(F)(F)F)[C@@]12C=CC[C@@H]1O2,0.66 ± 0.04
C=C=CC1(C(=O)OC(F)(F)F)CO1,2.02 ± 0.04

---

isomer,energy
N=C1C=CCC1O,0.00
C=C/C=C(/N)C=O,0.34 ± 0.02
N[C@@]12C=CC[C@@H]1O2,0.79 ± 0.02
NC1(C=O)C=CC1,1.09 ± 0.02

---

isomer,energy
CC1=CC(C)(C)N=C1,0.00
C=C(C)/C=C(/C)C=N,0.83 ± 0.02
CC(C)=C=C(C)C=N,1.20 ± 0.02
CC#C/C(C)=C\NC,1.57 ± 0.02
CC1=C(/C(C)=C\N)C1,2.00 ± 0.02

---

isomer,energy
NCC(=O)[C@@H]1C=CC[C@@H]1F,0.00
C=C/C=C(\CF)C(=O)CN,0.65 ± 0.03
C/C=C\C(=C/F)C(=O)CN,0.67 ± 0.03
NCC1=C(CF)C=CCO1,0.69 ± 0.03
C=C(/C=C\CF)C(=O)CN,0.77 ± 0.03
NC/C(O)=C(\CF)C1C=C1,2.68 ± 0.03